Easiest reactions found, calculated (electronic energies, gas phase; products apart; closed-shell steps only; machine-learned potential)

CC[C@@H]1OC[C@H](N)O1
  CCC(O)OCC=N   ΔE 0.48 ± 0.02 eV; barrier 2.51 ± 0.02 eV
  CCC(O)O/C=C/N   ΔE 0.59 ± 0.02 eV; barrier 2.81 ± 0.02 eV
  CCC(N)OCC=O   ΔE 0.39 ± 0.02 eV; barrier 2.96 ± 0.03 eV
  C/C=C/OC(N)CO   ΔE 0.65 ± 0.02 eV; barrier 3.02 ± 0.02 eV
  CCC1OC=CO1.N   ΔE 0.97 ± 0.02 eV; barrier 3.23 ± 0.02 eV
  CCC(OC)OC=N   ΔE 0.39 ± 0.02 eV; barrier 4.37 ± 0.02 eV
  C[C@@H]1COC[C@H](N)O1   ΔE 0.12 ± 0.02 eV; barrier 4.73 ± 0.02 eV

---

C=C(C)[C@@H]1C(=O)NC(=O)[C@H]1P(C)C
  CC(C)=CC(C(=O)N=C=O)P(C)C   ΔE 0.76 ± 0.04 eV; barrier 3.17 ± 0.04 eV
  C=C1C[C@]2(O)NC(=O)[C@@H](P(C)C)[C@H]12   ΔE 1.13 ± 0.04 eV; barrier 3.17 ± 0.04 eV
  C=C(C)C1CC(=O)NC1=O.C=PC   ΔE 1.41 ± 0.04 eV; barrier 4.07 ± 0.04 eV

---

C=C(CCC)NP
  CCC/C(C)=N\P   ΔE -0.17 ± 0.02 eV; barrier 2.62 ± 0.02 eV
  CC/C=C(/C)NP   ΔE -0.08 ± 0.02 eV; barrier 3.16 ± 0.02 eV
  C=C([CH-]CC)[NH2+]P   ΔE 2.73 ± 0.02 eV; barrier 3.54 ± 0.02 eV

---

C=CC(Cl)(CC)/C(C)=C(/C)N
  CC[C@@]1(Cl)C(C)=C(C)N[C@H]1C   ΔE -0.96 ± 0.03 eV; barrier 2.45 ± 0.03 eV
  CCC1(Cl)CCC/C1=C(\C)N   ΔE -1.05 ± 0.03 eV; barrier 2.90 ± 0.09 eV
  C=C/C(Cl)=C(\C)C(C)=N.CC   ΔE 0.65 ± 0.03 eV; barrier 2.93 ± 0.03 eV
  C=C[C@@](Cl)(CC)[C@@H](C)C(C)=N   ΔE -0.18 ± 0.03 eV; barrier 3.84 ± 0.03 eV